Calculated reactions, lowest barriers found (gas phase, no zero-point energy; reactants and products apart; machine-learned potential, ±3 kJ/mol)

Start: C#CCN=[N+]=[N-].Oc1ccccc1
* C#CCN1N=N[C@H]2C=CC=C[C@]21O, barrier 145 kJ/mol, ΔE 18 kJ/mol

Start: Oc1ccccc1.[N-]=[N+]=NCCCO
* OCCCN1N=N[C@H]2C=CC=C[C@]21O, barrier 137 kJ/mol, ΔE 1 kJ/mol

Start: C=P.[N-]=[N+]=NCC1CO1
* C1N=NN(CC2CO2)P1, barrier 20 kJ/mol, ΔE -163 kJ/mol
* C1OC1CN1CPN=N1, barrier 40 kJ/mol, ΔE -139 kJ/mol
* C1OC1CN1CP1.N#N, barrier 113 kJ/mol, ΔE -287 kJ/mol